Loss of hydrogen sulfide: 6 computed examples (gas phase, electronic energies; products apart; closed-shell steps only; machine-learned potential)

(reaction energy, barrier; kcal/mol)
C[SiH2]NSCC(S)C=O → C[SiH2]NS/C=C\C=O.S: 15.8 ± 0.7, 69.6 ± 2.1
CC/C(Br)=C\[C@H](N)C[C@H](C)S → C/C=C/C(N)/C=C(/Br)CC.S: 21.8 ± 0.8, 70.8 ± 0.8
CC(S)C#N → C=CC#N.S: 19.1 ± 0.3, 65.5 ± 2.0
C/C(CN)=N\C(F)S → C=C(CN)/N=C\F.S: 18.3 ± 0.6, 49.7 ± 0.6
SC1CCNO1 → C1=CONC1.S: 22.8 ± 0.4, 57.1 ± 0.4
C[C@H](F)[C@](C)(S)NC=O → C/C(=N/C=O)C(C)F.S: 25.4 ± 0.6, 60.0 ± 0.6